Calculated relative energies of isomers, kcal/mol (gas phase, electronic energies; best shapes found; machine-learned potential, ±0.7 kcal/mol)

isomer,energy
CCO[SiH2]N,0.0
NCCO[SiH3],33.7
[NH3+]C[CH-]O[SiH3],100.2

isomer,energy
C#CC1=NC(=S)C(S)CN1,0.0
C#CC1=NC(=S)C(CN)S1,0.3
C#CC1=NCC(S)C(S)=N1,5.4
C#CC1=[NH+]CC([S-])C(=S)N1,17.4
C#C/C(=N/C(=S)C=S)NC,19.4
C#C/C(=N/C=S)NCC=S,25.8